Isomers by computed energy, kcal/mol (gas phase, no zero-point energy; best shapes found; from a machine-learned potential)

CC(C)[SiH2]Cl  0.0
C[SiH2]C(C)Cl  27.5 ± 0.3
CC(C)([SiH3])Cl  36.3 ± 0.3

C=CC(=C)OCCl  0.0
ClCOC1=CCC1  8.7 ± 0.5
ClCO[C@@H]1[C@H]2C[C@H]21  28.1 ± 0.5
ClCOCC1=CC1  35.4 ± 0.5
CC/C=[C-]\[O+]=C\Cl  67.9 ± 2.1